Lowest calculated barriers found (electronic energies, gas phase; reactants and products apart; closed-shell steps only; from a machine-learned potential, ±0.7 kcal/mol)

From CC(=O)O.COCC(=O)OC
→ CO.COCC(=O)OC(C)=O: reaction energy 15 kcal/mol, activation energy 44 kcal/mol
→ C=C(O)OC(O)(COC)OC: reaction energy 29 kcal/mol, activation energy 45 kcal/mol  (addition)
→ CO/C=C(\OC)OC(C)(O)O: reaction energy 31 kcal/mol, activation energy 49 kcal/mol  (addition)

---

From CO[C@](C)(F)[C@](C)(Br)PC
→ COC(C)(F)C(C)=[PH](C)Br: reaction energy 7 kcal/mol, activation energy 44 kcal/mol  ([1,2] shift of a group)

---

From CC[C@]1(S)CC[C@H](C)[C@@H]1C
→ CCC1=CC[C@H](C)[C@@H]1C.S: reaction energy 17 kcal/mol, activation energy 64 kcal/mol  (loss of hydrogen sulfide)
→ CC.C[C@H]1CCC(=S)[C@H]1C: reaction energy 15 kcal/mol, activation energy 77 kcal/mol  (loss of ethane)

---

From CC1=C=C(N)CCC1=O
→ CC1=CC(=N)CCC1=O: reaction energy -40 kcal/mol, activation energy 28 kcal/mol  ([1,3] hydrogen shift)
→ CC1=C2C(=N)CCC12O: reaction energy 27 kcal/mol, activation energy 46 kcal/mol
→ CC1=C2C(N)=CCC12O: reaction energy 33 kcal/mol, activation energy 63 kcal/mol
→ CCC(=O)C(C)=C=C=N: reaction energy 5 kcal/mol, activation energy 91 kcal/mol

---

From C#CCCC(=O)OCC(N)=O
→ C#CCCC(=O)OCC(=N)O: reaction energy 12 kcal/mol, activation energy 49 kcal/mol  ([1,3] hydrogen shift)
→ C=C=COC(=C)OCC(N)=O: reaction energy 39 kcal/mol, activation energy 63 kcal/mol  ([3,3] sigmatropic shift)
→ C#CCCC(=O)O/C=C(\N)O: reaction energy 25 kcal/mol, activation energy 66 kcal/mol  ([1,3] hydrogen shift)
→ C#CC/C=C(/O)OCC(N)=O: reaction energy 27 kcal/mol, activation energy 73 kcal/mol  ([1,3] hydrogen shift)
→ NC(=O)COC1(O)C=C=CC1: reaction energy 55 kcal/mol, activation energy 88 kcal/mol
→ NC(=O)COC1=CC(=O)CC1: reaction energy -24 kcal/mol, activation energy 92 kcal/mol
→ C#CCCC(=O)OC.N=C=O: reaction energy 16 kcal/mol, activation energy 93 kcal/mol  (loss of isocyanic acid)
→ C#CCC.O=C1COC(=O)N1: reaction energy 5 kcal/mol, activation energy 100 kcal/mol

---

From C#COCC=C.NC1C2=C1[SiH2]2
→ C#CO[SiH2]C1=C(CC=C)C1N: reaction energy -92 kcal/mol, activation energy 32 kcal/mol
→ C#COCCC[Si@@H]1C2=C1[C@H]2N: reaction energy -36 kcal/mol, activation energy 34 kcal/mol  (addition)

---

From C=P(C)(C)C.COC(=O)CC1CO1
→ COP(C)(C)(C)CC(=O)CC1CO1: reaction energy -11 kcal/mol, activation energy 10 kcal/mol

---

From CCC1=C(F)CS1
→ C=C(F)C(=S)CC: reaction energy -3 kcal/mol, activation energy 29 kcal/mol  (ring opening)
→ CC=C=C(F)CS: reaction energy 16 kcal/mol, activation energy 81 kcal/mol
→ CCC1=C(CF)S1: reaction energy 27 kcal/mol, activation energy 83 kcal/mol
→ CC/C(F)=C1/CS1: reaction energy 7 kcal/mol, activation energy 85 kcal/mol

---

From B1CC1.CC(F)C(=N)S
→ C=C.CC(BF)C(=N)S: reaction energy -60 kcal/mol, activation energy 26 kcal/mol

---

From CSCOC(=O)CCF
→ C=CC(=O)OCSC.F: reaction energy 12 kcal/mol, activation energy 60 kcal/mol  (loss of hydrogen fluoride)
→ CSCO.O=C=CCF: reaction energy 38 kcal/mol, activation energy 77 kcal/mol
→ O=C(CCF)CSCO: reaction energy 11 kcal/mol, activation energy 84 kcal/mol
→ C=S.COC(=O)CCF: reaction energy 26 kcal/mol, activation energy 88 kcal/mol
→ CSCO[C@]1(O)C[C@@H]1F: reaction energy 39 kcal/mol, activation energy 98 kcal/mol
→ CSCOCCF.[C-]#[O+]: reaction energy 27 kcal/mol, activation energy 107 kcal/mol  (loss of carbon monoxide)

---

From C=C=CCSC.CC[C@H]1C[C@@H]1O
→ C=C[C@H](CSC)O[C@H]1C[C@@H]1CC: reaction energy -27 kcal/mol, activation energy 52 kcal/mol  (addition)
→ C=C(CCSC)O[C@H]1C[C@@H]1CC: reaction energy -32 kcal/mol, activation energy 56 kcal/mol  (addition)

---

From CC1=NC1(C)C.S=C(Cl)C1=CC1
→ CC1=[N+](C2C/C2=C(\[S-])Cl)C1(C)C: reaction energy -2 kcal/mol, activation energy 11 kcal/mol  (addition)
→ CC1N(C2(C(=S)Cl)C=C2)C1(C)C: reaction energy -23 kcal/mol, activation energy 31 kcal/mol  (addition)